Computed reactions, easiest found (electronic energies, gas phase; reactants and products apart)

FC=C=CS.NCOC(=O)F

| product | barrier (eV) | reaction energy (eV) | kind |
|---|---|---|---|
| NCOC(O)(F)/C(C=S)=C/F | 1.26 ± 0.03 | -0.76 ± 0.03 | addition |
| NCO[C@@](O)(F)[C@H](F)C#CS | 2.07 ± 0.03 | -0.06 ± 0.03 | addition |
| NCO[C@@](O)(F)[C@@H](S)C#CF | 2.49 ± 0.03 | 0.67 ± 0.03 | addition |

* * *

CC1=NC(C(=O)S)CC1

| product | barrier (eV) | reaction energy (eV) | kind |
|---|---|---|---|
| CC1=NC(C(O)=S)CC1 | 1.42 ± 0.03 | 0.10 ± 0.03 | [1,3] hydrogen shift |
| CC1CCC=N1.O=C=S | 2.15 ± 0.03 | -0.05 ± 0.03 |  |
| C=C1CC[C@@H]2N1[C@@]2(O)S | 2.66 ± 0.03 | 1.73 ± 0.03 |  |
| CC1=N/C(=C(/O)S)CC1 | 3.05 ± 0.03 | 0.60 ± 0.03 | [1,3] hydrogen shift |
| CC1=NCCC1.O=C=S | 3.13 ± 0.03 | -0.18 ± 0.03 |  |
| C=C1CCC(C(=O)S)N1 | 3.23 ± 0.03 | 0.37 ± 0.03 | [1,3] hydrogen shift |
| C=C(C)/N=C(\C)C(=O)S | 4.09 ± 0.03 | 0.79 ± 0.03 |  |

* * *

C#C[C@@H]1C[C@]1(N)CCl

| product | barrier (eV) | reaction energy (eV) | kind |
|---|---|---|---|
| C=C=CC/C(N)=C/Cl | 1.75 ± 0.03 | -0.41 ± 0.02 |  |
| C=C=CC/C(N)=C\Cl | 1.92 ± 0.03 | -0.28 ± 0.02 |  |
| C=C(N)CC=C=CCl | 2.23 ± 0.02 | -0.30 ± 0.02 |  |
| C#CC(C)C(=N)CCl | 3.01 ± 0.09 | -0.41 ± 0.02 |  |
| C=C=C/C=C(/N)CCl | 3.67 ± 0.02 | -0.50 ± 0.02 |  |